Addition: 4 computed examples (electronic energies, gas phase; relative to the pair in contact; closed-shell steps only; from a machine-learned potential, ±4 kJ/mol)

reaction energy, barrier in kJ/mol
CO.Nc1ccc(C#C[O-])cc1 | COC1CC(C#C[O-])=CC=C1N | 89 | 237
C=[N+]([O-])[O-].COC1=CC(=O)NC1=O | COC1(C[N+](=O)[O-])C=C([O-])NC1=O | -44 | 35
C=[N+]([O-])[O-].COC1=CC(=O)NC1=O | C=[N+]([O-])OC1(OC)C=C([O-])NC1=O | 58 | 71
C=[N+]([O-])[O-].COC1=CC(=O)NC1=O | COC1=CC([O-])(C[N+](=O)[O-])NC1=O | 18 | 48